Calculated relative energies of isomers, kcal/mol (gas phase, electronic energies; best shapes found; ±0.6 kcal/mol)

| isomer | energy |
|---|---|
| C/C(C=O)=C(\F)C#CN | 0.0 |
| CC(=C=O)C(F)=C=CN | 5.3 |
| CC(C=O)C(F)=C=C=N | 6.8 |

| isomer | energy |
|---|---|
| CC(C)N1OCC1C | 0.0 |
| C=CCONC(C)C | 0.8 |
| CC(C)[N+]1([O-])CC1C | 16.0 |

| isomer | energy |
|---|---|
| CC(=O)/C=C(\O)NC=O | 0.0 |
| C/C(O)=C\C(=O)NC=O | 10.5 |
| CC(O)=C=C(O)NC=O | 39.8 |
| CC(O)=C=C(O)/N=C/O | 51.0 |

| isomer | energy |
|---|---|
| C=CCC(=O)NC | 0.0 |
| COC1=NCCC1 | 3.7 |
| C=CCC(=N)OC | 16.5 |
| COC1=NC(C)C1 | 23.7 |

| isomer | energy |
|---|---|
| N=C(Cc1ccccc1)OCCO | 0.0 |
| OCCOC1=N[C@H]2C=CC=C[C@@H]2C1 | 27.0 |
| N=C(/C=C1/C=CC=CC1)OCCO | 31.4 |
| N=C(OCCO)[C@H]1[C@H]2C=CC=C[C@H]21 | 38.4 |

| isomer | energy |
|---|---|
| C=C1C=C(SCCl)CO1 | 0.0 |
| C=C=CC(C=O)SCCl | 20.6 |
| C=C=C=C(CO)SCCl | 36.5 |
| CC#CC1(SCCl)CO1 | 41.2 |
| C=C1OCC2[C-]1[S+]2CCl | 58.8 |

| isomer | energy |
|---|---|
| C=C1CCC(OCc2ccco2)=N1 | 0.0 |
| C#CCCC(=N)OCc1ccco1 | 29.4 |
| C#CCCC(=N)O[C@H]1[C@@H]2C=CO[C@@H]21 | 59.5 |

| isomer | energy |
|---|---|
| CC1CCC(=S)C1 | 0.0 |
| CC1C=C(S)CC1 | 2.9 |
| CC1CC=C(S)C1 | 3.1 |
| S[C@@]12CC[C@@H](C1)C2 | 14.6 |
| C=CCCC(=C)S | 23.3 |

| isomer | energy |
|---|---|
| CP(C)CC(=N)OCCC#N | 0.0 |
| CP(C)/C=C(\N)OCCC#N | 11.4 |
| CP(C)CC(=N)OCC=C=N | 28.2 |

| isomer | energy |
|---|---|
| CC(=O)[C@](C)(Br)OC[C@@H](C)N | 0.0 |
| C[C@@H](N)[C@H]1O[C@@](C)(Br)[C@@]1(C)O | 4.2 |
| C=C(O)[C@](C)(Br)OC[C@@H](C)N | 13.1 |
| CC(=O)[C@](C)(Br)O[CH-][C@@H](C)[NH3+] | 62.2 |